Easiest reactions found, calculated (electronic energies, gas phase; products apart; closed-shell steps only; from a machine-learned potential)

From CN1CN(N)CC(=O)N1C

| product | barrier (kcal/mol) | reaction energy (kcal/mol) |
|---|---|---|
| C=NCN(N)C/C(O)=N/C | 66.7 ± 0.7 | +7.0 ± 0.7 |
| C/N=C(\O)CN(N)/C=N/C | 69.6 ± 0.7 | -8.1 ± 0.7 |
| C=C([O-])N(C)N(C)CN=[NH2+] | 76.9 ± 2.1 | +64.9 ± 2.1 |
| C/N=C/N(N)CC(=O)NC | 80.0 ± 2.1 | -23.7 ± 0.7 |

From C=C1N(S)N(C)CC1(C)F

| product | barrier (kcal/mol) | reaction energy (kcal/mol) |
|---|---|---|
| CC1=[N+]([S-])N(C)CC1(C)F | 24.1 ± 0.7 | -11.5 ± 0.7 |
| C=C1N([S-])[NH+](C)CC1(C)F | 29.0 ± 0.7 | +17.7 ± 0.7 |
| C=NCC(C)(F)/C(C)=N/S | 42.3 ± 0.8 | -18.3 ± 0.7 |
| C=C1C(C)=CN(C)N1S.F | 60.9 ± 0.7 | +4.0 ± 0.7 |
| C=C1CN(C)N(S)C1=C.F | 65.4 ± 0.7 | +14.8 ± 0.7 |

From C=C(C)C/C=C(\CO)CCO

| product | barrier (kcal/mol) | reaction energy (kcal/mol) |
|---|---|---|
| C=C(C)CCC(=C)CO.C=O | 46.6 ± 0.4 | +22.0 ± 0.4 |
| C=C/C(=C/CC(=C)C)CO.O | 67.9 ± 0.5 | +11.2 ± 0.4 |
| CC(C)=C/C=C(\CO)CCO | 80.7 ± 0.5 | -5.8 ± 0.4 |
| C=C(C)C/C=C/CCO.C=O | 91.6 ± 0.5 | +22.2 ± 0.4 |

From C/[NH+]=C(/CN)C[BH2-]COP

| product | barrier (kcal/mol) | reaction energy (kcal/mol) |
|---|---|---|
| C[NH+]1[BH2-]C1(CN)CCOP | 47.3 ± 0.7 | -13.4 ± 0.7 |

From FC1(Br)CCCC12CC2

| product | barrier (kcal/mol) | reaction energy (kcal/mol) |
|---|---|---|
| Br.FC1=CCCC12CC2 | 40.6 ± 0.6 | +21.0 ± 0.7 |
| BrC1=CCCC12CC2.F | 63.2 ± 0.6 | +13.3 ± 0.7 |
| CC[C@]12CC[C@H]1[C@@]2(F)Br | 88.7 ± 2.1 | +24.9 ± 0.6 |

From C=C/C(O)=C(/CC)OC

| product | barrier (kcal/mol) | reaction energy (kcal/mol) |
|---|---|---|
| CCC1(OC)CC=C1O | 51.7 ± 0.4 | +5.6 ± 0.4 |
| CC/C=C(/O)C(=O)CC | 52.5 ± 2.0 | -26.6 ± 0.4 |
| C=CC(=O)C(CC)OC | 67.9 ± 0.4 | -8.3 ± 0.4 |
| C/C=C(/O)C1(OC)CC1 | 78.0 ± 0.4 | +8.4 ± 0.4 |
| C=C=C=C(CC)OC.O | 92.8 ± 0.4 | +30.3 ± 0.4 |